COC(=O)OCC(F)F with 9 partners: lowest calculated barriers found (gas phase, electronic energies; reactants and products apart; from a machine-learned potential, ±0.8 kcal/mol)

barrier and reaction energy in kcal/mol
formic acid → COC(O)(OC=O)OCC(F)F   19.0   8.5
boron trifluoride → COC(F)(OCC(F)F)OB(F)F   23.3   13.5
methylamine → CNC(=O)OC.OCC(F)F   30.6   -7.0
hydrogen fluoride → COC(O)(F)OCC(F)F   33.3   5.4
methyl azide → COC1(OCC(F)F)ON=NN1C   35.0   19.9
hydrazine → COC(=O)NN.OCC(F)F   38.5   -7.1
phosphaethene → COC(=O)CPOCC(F)F   41.9   -30.1
water → COC(O)(O)OCC(F)F   44.3   5.0
pyrrole → COC(O)(OCC(F)F)n1cccc1   51.2   7.0